Computed reactions and barriers (gas phase, no zero-point energy)

reactant: CO[C@:1]12CC[C@H:2]([CH2:3]1)[NH:4]2
product: CO[C:1](CC[CH:2]=[CH2:3])=[NH:4]
bonds: broken C1-C3, C2-N4
barrier: 193 ± 2 kJ/mol
reaction energy: -62 ± 2 kJ/mol

reactant: CO[C@:1]12CC[C@H:2]([CH2:3]1)[NH:4]2
product: CO[C:1](CC[CH:2]=[NH:4])=[CH2:3]
bonds: broken C1-N4, C2-C3
barrier: 253 ± 3 kJ/mol
reaction energy: -21 ± 2 kJ/mol

reactant: CO[C@@:1]12C[C@@H](C[CH2:2]1)[NH:3]2
product: CO[C:1]1=[CH:2]CC([NH2:3])C1
bonds: broken C1-N3, C2-H4; formed N3-H4
barrier: 271 ± 2 kJ/mol
reaction energy: -69 ± 2 kJ/mol

reactant: C1C[C@@:3]2([O:2][CH3:1])C[C@@H]1[NH:4]2
product: C1C[C:3](=[O:2])CC1[NH:4][CH3:1]
bonds: broken C1-O2, C3-N4; formed C1-N4
barrier: 328 ± 2 kJ/mol
reaction energy: -129 ± 2 kJ/mol

---

reactant: S=[C:1]1[O:2][C@:3]2(C#CCl)C[C@H:4]12
product: S=[C:1]=[CH:4]C[C:3](C#CCl)=[O:2]
bonds: broken C1-O2, C3-C4
barrier: 80 ± 9 kJ/mol
reaction energy: -72 ± 3 kJ/mol

---

reactant: CC(=NC1=[N:2]BCSN1C)[CH3:1]
product: CC(/N=C1/N(C)SCB[NH:2]1)=[CH2:1]
bonds: broken C1-H3; formed N2-H3
barrier: 111 ± 3 kJ/mol
reaction energy: -33 ± 3 kJ/mol